Isomers, calculated energies in kJ/mol (gas phase, electronic energies; best shapes found; machine-learned potential, ±3 kJ/mol)

| isomer | energy |
|---|---|
| OCC(Cl)c1ccc(Cl)cc1 | 0 |
| ClC1=CC=C2[C@H](Cl)CO[C@H]2C1 | 106 |
| ClC1=C[C@H]2OC[C@H](Cl)[C@@H]2C=C1 | 133 |
| O[C@H]1[C@H](Cl)[C@@]12C=C[C@H](Cl)C=C2 | 178 |

| isomer | energy |
|---|---|
| C[C@]1(Cl)[C@@H](N)CC[C@H]1S | 0 |
| C[C@]1(Cl)C[C@@H](N)C[C@H]1S | 29 |
| C[C@@H](Cl)[C@H](S)CCC=N | 64 |
| CC[C@@H](S)[C@@](C)(Cl)C=N | 65 |
| C[C@H](Cl)[C@@H](N)CCC=S | 75 |
| CC[C@H](N)[C@](C)(Cl)C=S | 84 |

| isomer | energy |
|---|---|
| C=C(CC(O)CCl)C(=N)[O-] | 0 |
| [CH-]=C(CC(O)CCl)C(N)=O | 147 |
| C=C(CC(O)[CH-]Cl)C(N)=O | 148 |

| isomer | energy |
|---|---|
| O=CN1CCOC1 | 0 |
| C=CN(C=O)CO | 7 |
| COCCN=C=O | 11 |
| C1=NCCOCO1 | 61 |
| C=COC/N=C/O | 83 |
| O[C@H]1[C@@H]2OCCN12 | 133 |